Easiest reactions found, calculated (gas phase, electronic energies; reactants and products apart; closed-shell steps only)

reaction, reaction energy, barrier (kJ/mol)
CCCN([SiH3])CCOC>>C=CN([SiH3])CCC.CO  +35 ± 3  298 ± 3
CCCN([SiH3])CCOC>>CCCN(CC)[SiH2]OC  -185 ± 3  320 ± 3
CN/C(=C/O)C(C)/N=C(\C)F>>C/N=C1/[C@H](C)N[C@](C)(F)[C@H]1O  -66 ± 3  231 ± 3
BC1=C(SF)C(CS)C1>>FB[C@@H]1C[C@@H](CS)C1=S  -282 ± 3  83 ± 9
BC1=C(SF)C(CS)C1>>BC1CC=C1SF.C=S  +153 ± 3  181 ± 3
BC1=C(SF)C(CS)C1>>B[C@@H]1C[C@H]2CS[C@]21SF  -1 ± 3  195 ± 3
BC1=C(SF)C(CS)C1>>FBC1=C(S)C(CS)C1  -281 ± 3  253 ± 9
CC1(F)CNP1.N=NC1C=CC1>>C[C@@]1(F)CNP1N(N)[C@H]1C=CC1  -129 ± 4  94 ± 4